Lowest calculated barriers found (gas phase, electronic energies; products apart; from a machine-learned potential, ±0.02 eV)

C=CSCS

| product | barrier (eV) | reaction energy (eV) |
|---|---|---|
| C=S.CC=S | 1.45 | 0.99 |
| C=CS.C=S | 1.95 | 1.11 |
| C1CSCS1 | 2.46 | -0.83 |

CC(=O)C1(C)C[SiH2]1

| product | barrier (eV) | reaction energy (eV) |
|---|---|---|
| CC1=C(C)O[SiH2]C1 | 0.66 | -1.83 |
| C[C@@]1(O)[Si@H]2C[C@]21C | 1.59 | 0.77 |
| C=C(C[SiH3])C(C)=O | 1.93 | -0.31 |
| C=C(O)C1(C)C[SiH2]1 | 2.90 | 0.62 |